Calculated reaction energies (electronic energies, gas phase; reactants and products apart; closed-shell steps only)

Reactions of C=CCCCl
  C=CC=C.Cl   ΔE = 14.9 ± 0.3 kcal/mol
  C=CC(C)Cl   ΔE = -1.9 ± 0.3 kcal/mol
  ClCC1CC1   ΔE = 5.3 ± 0.3 kcal/mol
  C[C@@H]1C[C@H]1Cl   ΔE = 6.1 ± 0.3 kcal/mol
  ClC1CCC1   ΔE = 1.8 ± 0.3 kcal/mol
  C=C.C=CCl   ΔE = 27.2 ± 0.3 kcal/mol
  C/C=C/CCl   ΔE = -1.9 ± 0.3 kcal/mol

---

Reactions of C=CC(C)=O.Oc1ccccc1
  CC(=O)[C@@H]1C[C@H]2C=C[C@]1(O)C=C2   ΔE = 2.1 ± 0.5 kcal/mol
  CC(=O)[C@@H]1C[C@@H]2C=C[C@H]1C(O)=C2   ΔE = 2.5 ± 0.5 kcal/mol
  CC(=O)[C@@H]1C[C@]2(O)C=C[C@H]1C=C2   ΔE = 4.7 ± 0.5 kcal/mol
  CC1=CC[C@@H]2C=CC=C[C@]2(O)O1   ΔE = 3.0 ± 0.5 kcal/mol
  C=C[C@@]1(C)O[C@@H]2C=C[C@H]1C(O)=C2   ΔE = 27.0 ± 0.5 kcal/mol
  C=C[C@@]1(C)O[C@H]2C=C[C@]1(O)C=C2   ΔE = 30.2 ± 0.5 kcal/mol
  CC(=O)/C=C/C1(O)C=CCC=C1   ΔE = 10.8 ± 0.5 kcal/mol
  C/C=C(/C)Oc1ccccc1O   ΔE = -7.6 ± 0.5 kcal/mol
  C=C=C(C)OC1C=C(O)C=CC1   ΔE = 42.0 ± 0.5 kcal/mol

---

Reactions of CC(=O)C(F)(F)F.Nc1ccccc1
  CC(O)(Nc1ccccc1)C(F)(F)F   ΔE = -14.3 ± 1.0 kcal/mol
  C[C@@]1(C(F)(F)F)O[C@@H]2C=C[C@H]1C(N)=C2   ΔE = 18.8 ± 1.0 kcal/mol
  CNc1ccccc1.O=CC(F)(F)F   ΔE = 15.8 ± 1.0 kcal/mol

---

Reactions of C/C=C\C=[N+]=[N-]
  CC1C=CN=N1   ΔE = -12.3 ± 0.4 kcal/mol
  CC=C=CN=N   ΔE = 20.6 ± 0.4 kcal/mol

---

Reactions of O=C(CCO)CC(F)(F)F
  C=C(O)CC(F)(F)F.C=O   ΔE = 30.2 ± 0.7 kcal/mol
  OC1(CC(F)(F)F)CCO1   ΔE = 13.6 ± 0.7 kcal/mol
  OC/C=C(\O)CC(F)(F)F   ΔE = 8.4 ± 0.7 kcal/mol
  C=CC(=O)CC(F)(F)F.O   ΔE = 13.8 ± 0.7 kcal/mol
  OCC/C(O)=C\C(F)(F)F   ΔE = 9.1 ± 0.7 kcal/mol
  F.O=C(C=C(F)F)CCO   ΔE = 27.5 ± 0.7 kcal/mol
  C=O.CC(=O)CC(F)(F)F   ΔE = 19.9 ± 0.7 kcal/mol
  O=C(CCO)C(F)(F)CF   ΔE = 19.2 ± 0.7 kcal/mol

---

Reactions of CP(C)CC=O
  C=CO.C=PC   ΔE = 39.4 ± 0.4 kcal/mol
  C=COP(C)C   ΔE = 1.5 ± 0.4 kcal/mol
  C=C=O.CPC   ΔE = 27.1 ± 0.4 kcal/mol
  CP(C)/C=C\O   ΔE = 4.7 ± 0.4 kcal/mol
  C=PC.CC=O   ΔE = 30.2 ± 0.4 kcal/mol